Computed reactions and their energies (electronic energies, gas phase; relative to the pair in contact; products in contact; closed-shell steps only; ±3 kJ/mol)

reaction, reaction energy (kJ/mol)
C=C/C=C/CC(=O)O.[Cl-]>>C=CC(Cl)C=C.O=[C-]O  356
C=C/C=C\Oc1ccccc1.[Cl-]>>C=C/C=C\[O-].Clc1ccccc1  93
C=C/C=C\C(F)(F)F.[Cl-]>>C=C/C=C\C(F)(F)Cl.[F-]  179
C=C/C=C\C(F)(F)F.[Cl-]>>C=CCl.[CH-]=CC(F)(F)F  285
C=C/C=C\C(F)(F)F.[Cl-]>>C=C/C=C/Cl.F[C-](F)F  230